Computed reactant, transition state and product (electronic energies, gas phase; ±0.02 eV)

CC(C)(CN)C1CP1 → CC(C)(/C=C/P)CN

Reactant (Å):
C 1.01 1.21 0.80
C 0.18 0.22 -0.02
C 0.93 -0.12 -1.30
C -1.18 0.85 -0.36
N -1.05 2.08 -1.13
C -0.11 -1.00 0.85
C -0.58 -2.29 0.27
P 1.14 -2.37 0.98
H 1.24 2.10 0.22
H 0.48 1.51 1.71
H 1.95 0.74 1.10
H 0.37 -0.82 -1.92
H 1.90 -0.55 -1.08
H 1.07 0.79 -1.88
H -1.75 0.14 -0.96
H -1.74 0.99 0.58
H -0.79 2.85 -0.53
H -1.94 2.33 -1.55
H -0.57 -0.74 1.80
H -1.36 -2.82 0.78
H -0.61 -2.37 -0.81
H 0.74 -2.78 2.27

Transition state (Å), 2.40 eV above it:
C 1.05 1.43 0.41
C 0.07 0.36 -0.11
C 0.57 -0.18 -1.44
C -1.32 0.98 -0.27
N -1.31 2.12 -1.20
C -0.04 -0.71 0.94
C 0.21 -2.10 0.76
P 1.06 -3.05 2.12
H 1.15 2.23 -0.33
H 0.70 1.86 1.35
H 2.03 1.00 0.58
H -0.11 -0.94 -1.84
H 1.56 -0.62 -1.35
H 0.62 0.64 -2.16
H -1.99 0.22 -0.68
H -1.70 1.24 0.72
H -0.99 2.95 -0.73
H -2.25 2.31 -1.52
H -0.29 -0.39 1.94
H -0.66 -2.63 1.26
H 0.36 -2.46 -0.25
H 0.65 -4.31 1.61

Product (Å), at 0.18 eV:
C 1.00 1.47 0.40
C 0.12 0.36 -0.19
C 0.68 -0.09 -1.53
C -1.31 0.88 -0.36
N -1.37 2.04 -1.25
C 0.07 -0.76 0.82
C 0.52 -2.01 0.66
P 0.60 -3.27 1.96
H 1.07 2.31 -0.30
H 0.60 1.84 1.34
H 2.01 1.10 0.58
H 0.09 -0.90 -1.95
H 1.71 -0.43 -1.43
H 0.66 0.74 -2.23
H -1.91 0.09 -0.80
H -1.73 1.09 0.64
H -1.09 2.88 -0.76
H -2.32 2.19 -1.56
H -0.37 -0.49 1.78
H -0.31 -2.66 2.85
H 0.97 -2.29 -0.29
H -0.36 -4.17 1.43

Changing bonds at start, saddle and product (Å; atoms numbered as listed): C6–P8 1.86, 2.85, 2.80; C7–H20 1.08, 1.14, 2.44; P8–H20 2.55, 1.97, 1.41


C=COC(/C=C/C(C)=O)C(=C)C → CC(=O)/C=C/C=C(/C)CCC=O ([3,3] sigmatropic shift)

Reactant (Å):
C 1.75 0.62 0.46
C 0.51 0.46 -0.02
C -0.55 -0.30 0.72
O -1.62 0.56 1.12
C -2.43 1.13 0.19
C -2.46 0.95 -1.13
C 2.77 1.39 -0.31
C 4.06 1.67 0.41
O 2.57 1.77 -1.44
C -1.03 -1.56 0.01
C -2.26 -2.18 0.60
C -0.36 -2.09 -1.00
H 2.03 0.21 1.42
H 0.26 0.91 -0.97
H -0.14 -0.62 1.68
H -3.12 1.80 0.68
H -3.19 1.51 -1.69
H -1.81 0.28 -1.67
H 3.87 2.24 1.32
H 4.74 2.22 -0.24
H 4.53 0.73 0.72
H -2.14 -2.33 1.68
H -3.12 -1.54 0.46
H -2.46 -3.15 0.14
H -0.68 -3.03 -1.45
H 0.53 -1.63 -1.41

Transition state (Å), 1.22 eV above it:
C 1.95 0.51 0.71
C 0.92 0.09 -0.04
C -0.27 -0.50 0.55
O -1.41 1.15 0.56
C -2.48 1.01 -0.13
C -2.50 0.91 -1.50
C 3.18 1.05 0.09
C 4.30 1.40 1.04
O 3.30 1.18 -1.11
C -1.14 -1.37 -0.14
C -2.17 -2.09 0.68
C -1.31 -1.26 -1.49
H 1.90 0.46 1.79
H 1.01 0.17 -1.12
H -0.26 -0.57 1.63
H -3.42 0.83 0.42
H -3.43 0.78 -2.02
H -1.63 1.21 -2.07
H 3.97 2.21 1.70
H 5.18 1.71 0.48
H 4.54 0.55 1.67
H -1.71 -2.60 1.53
H -2.89 -1.37 1.08
H -2.71 -2.83 0.09
H -2.06 -1.85 -2.00
H -0.58 -0.77 -2.12

Product (Å), at -1.05 eV:
C 2.31 -0.10 0.44
C 1.06 -0.27 -0.03
C -0.02 -0.80 0.76
O -3.28 2.14 0.63
C -3.26 1.36 -0.29
C -2.05 1.01 -1.10
C 3.38 0.45 -0.44
C 4.72 0.66 0.21
O 3.18 0.73 -1.61
C -1.30 -0.93 0.34
C -2.36 -1.48 1.24
C -1.74 -0.49 -1.03
H 2.57 -0.35 1.46
H 0.89 0.01 -1.06
H 0.22 -1.11 1.78
H -4.19 0.84 -0.59
H -2.26 1.28 -2.14
H -1.20 1.60 -0.75
H 4.63 1.35 1.05
H 5.42 1.06 -0.52
H 5.10 -0.28 0.61
H -1.96 -1.71 2.23
H -3.18 -0.77 1.36
H -2.78 -2.39 0.82
H -2.64 -1.06 -1.31
H -0.98 -0.73 -1.78

Changing bonds at start, saddle and product (Å; atoms numbered as listed): C3–O4 1.44, 2.01, 4.39; C6–C12 3.70, 2.47, 1.54